Easiest reactions found, calculated (gas phase, no zero-point energy; reactants and products apart; closed-shell steps only)

reactant: CS(=O)C(N)C(=O)NCC1CCC1
product: C[S+](O)/C(N)=C(\[O-])NCC1CCC1
barrier: 2.17 ± 0.04 eV
reaction energy: 1.03 ± 0.04 eV

reactant: CS(=O)C(N)C(=O)NCC1CCC1
product: C[S+](O)[CH-]N.O=C=NCC1CCC1
barrier: 2.67 ± 0.04 eV
reaction energy: 2.34 ± 0.04 eV

* * *

reactant: C/N=C1/O[C@H]2C=C(N)[C@@H]1CC2
product: CN=C=O.NC1=CCCC=C1
barrier: 1.34 ± 0.03 eV
reaction energy: 0.23 ± 0.03 eV

* * *

reactant: N/C=C(/P)CO.NCOC=O
product: N/C=C(\CO)POCOCN
barrier: 2.71 ± 0.03 eV
reaction energy: -0.31 ± 0.03 eV

* * *

reactant: CCOC(NC)NN
product: C/N=C/NN.CCO
barrier: 1.78 ± 0.02 eV
reaction energy: 0.38 ± 0.02 eV

reactant: CCOC(NC)NN
product: C/N=C\NN.CCO
barrier: 1.93 ± 0.02 eV
reaction energy: 0.79 ± 0.02 eV

reactant: CCOC(NC)NN
product: CCO/C=N/N.CN
barrier: 2.48 ± 0.03 eV
reaction energy: 0.52 ± 0.02 eV

reactant: CCOC(NC)NN
product: CCOC.N=CNN
barrier: 4.06 ± 0.02 eV
reaction energy: 0.51 ± 0.02 eV

reactant: CCOC(NC)NN
product: CC.CNC(=O)NN
barrier: 4.21 ± 0.02 eV
reaction energy: -0.92 ± 0.02 eV

* * *

reactant: C=CC(S)(C=O)C(=C)C#N
product: C=C[C@]1(C=O)S[C@]1(C)C#N
barrier: 2.36 ± 0.09 eV
reaction energy: -0.16 ± 0.03 eV

reactant: C=CC(S)(C=O)C(=C)C#N
product: C=C(C#N)[C@]1(C=O)S[C@H]1C
barrier: 2.36 ± 0.03 eV
reaction energy: -0.39 ± 0.03 eV

reactant: C=CC(S)(C=O)C(=C)C#N
product: C=C=C=NC/C=C(/S)C=O
barrier: 2.42 ± 0.03 eV
reaction energy: 1.69 ± 0.03 eV

reactant: C=CC(S)(C=O)C(=C)C#N
product: C=C=C=NC/C=C(\S)C=O
barrier: 2.47 ± 0.03 eV
reaction energy: 1.50 ± 0.03 eV

reactant: C=CC(S)(C=O)C(=C)C#N
product: C=CC1(C=O)SC(=N)C1=C
barrier: 2.53 ± 0.03 eV
reaction energy: 0.17 ± 0.03 eV

reactant: C=CC(S)(C=O)C(=C)C#N
product: N#C[C@]12CC[C@H]1[C@]2(S)C=O
barrier: 2.95 ± 0.09 eV
reaction energy: 0.24 ± 0.03 eV

reactant: C=CC(S)(C=O)C(=C)C#N
product: C=CC(=S)C(=C)C#N.C=O
barrier: 4.58 ± 0.03 eV
reaction energy: 0.95 ± 0.03 eV

* * *

reactant: N=CC1=CC1(O)NCO
product: [NH-]C=C=C/C(O)=[NH+]/CO
barrier: 0.87 ± 0.03 eV
reaction energy: 0.07 ± 0.03 eV

reactant: N=CC1=CC1(O)NCO
product: C=C(C=N)C(=O)NCO
barrier: 0.89 ± 0.03 eV
reaction energy: -2.49 ± 0.03 eV

reactant: N=CC1=CC1(O)NCO
product: N=CC1=CC1=O.NCO
barrier: 1.83 ± 0.03 eV
reaction energy: 0.39 ± 0.03 eV

reactant: N=CC1=CC1(O)NCO
product: C=O.N=CC1=CC1(N)O
barrier: 1.96 ± 0.03 eV
reaction energy: 0.80 ± 0.03 eV

reactant: N=CC1=CC1(O)NCO
product: N=CC1=CC/1=N\CO.O
barrier: 1.97 ± 0.03 eV
reaction energy: 0.70 ± 0.03 eV